Addition, calculated barrier and reaction energy (gas phase, electronic energies; relative to the pair in contact; closed-shell steps only)

barrier, reaction energy in kJ/mol
C=[N+]([O-])[O-].CC1=CC(=O)C=CC1=O>>CC1=CC(=O)C=CC1([O-])C[N+](=O)[O-]  10 ± 4  -13 ± 4
C=[N+]([O-])[O-].CC1=CC(=O)C=CC1=O>>CC1=CC(=O)C(C[N+](=O)[O-])C=C1[O-]  14 ± 4  -55 ± 4
C=[N+]([O-])[O-].CC1=CC(=O)C=CC1=O>>CC1(C[N+](=O)[O-])C=C([O-])C=CC1=O  30 ± 4  -35 ± 4
N#C[NH-].O>>N=C([NH-])O  169 ± 1  48 ± 1
N#C[NH-].O>>N=[C-]NO  335 ± 1  325 ± 1